Addition: 10 computed examples (gas phase, electronic energies; relative to separate molecules; closed-shell steps only; ±0.8 kcal/mol)

(barrier, reaction energy; kcal/mol)
COC1C=NN1.Cc1ccnc(=O)o1 → CO[C@H]1N=N[C@H]1[C@@]1(C)CC=NC(=O)O1: 29, -17
C=CC#CC#N.C[SiH](F)Br → CC=C=C(C#N)[Si](C)(F)Br: 43, -36
C=CC(N)(N)S.N[Si]1(CS)CN1 → NC(N)(S)CCN1C[Si]1(N)CS: 41, -25
C#CC(C)(N)N.S=C1COC1=S → C#CC(C)(N)NSC1=C(S)CO1: 30, +4
CC(NO)ON.N#C/C=N/CCl → CC(ON)[NH+]([O-])C(C#N)NCCl: 20, 0
C1=COCNN1.CC1(O)OC1=O → C[C@]1(O)O[C@@]1(O)[C@H]1C=NNCO1: 39, -20
N#CSNCl.O/C=N\C=C\S → N=C(SNCl)C(C=S)/N=C\O: 23, -18
C#C/N=C/N=N.CCN(C)[SiH3] → C=C=NC(N=N)[SiH2]N(C)CC: 34, -41
C=CC(=O)O.NCC1CNC1 → NCC1(CC=C(O)O)CNC1: 61, -6
CN=C1NON1.O=C=C1OCP1 → CN(C1=[NH+]ON1)/C([O-])=C1/OCP1: 2, -7